Calculated reactions (gas phase, electronic energies; ±0.7 kcal/mol)

CNCC(F)(Cl)C/[N:1]=C/[OH:2] → CNCC(F)(Cl)C[NH:1]C=[O:2] ([1,3] hydrogen shift): broken O2–H3; formed N1–H3; Ea = 37.0 kcal/mol   energy change -12.8 kcal/mol